Easiest reactions found, calculated (electronic energies, gas phase; products apart)

reaction, barrier, reaction energy (eV)
O=C1CC(Cl)=C(Br)C1Cl -> Cl.O=C1C=C(Cl)C(Br)=C1 | 1.96 ± 0.03 | +0.77 ± 0.03
O=C1CC(Cl)=C(Br)C1Cl -> O=C1C=C(Br)C(Cl)(Cl)C1 | 2.07 ± 0.09 | -0.09 ± 0.03
O=C1CC(Cl)=C(Br)C1Cl -> C=C(Cl)/C(Br)=C(/Cl)C=O | 2.85 ± 0.03 | +1.00 ± 0.03
O=C1CC(Cl)=C(Br)C1Cl -> O=C/C=C(Cl)\C(Br)=C/Cl | 3.23 ± 0.09 | +0.96 ± 0.03
O=C1CC(Cl)=C(Br)C1Cl -> OC1=CC(Cl)=C(Br)C1Cl | 3.30 ± 0.03 | +0.42 ± 0.03
O=C1CC(Cl)=C(Br)C1Cl -> O=C1[C@@H](Cl)[C@@]2(Br)[C@H](Cl)[C@@H]12 | 3.30 ± 0.09 | +1.37 ± 0.03
O=C1CC(Cl)=C(Br)C1Cl -> OC1=C(Cl)C(Br)=C(Cl)C1 | 3.38 ± 0.03 | +0.28 ± 0.03